Loss of hydrogen, calculated (gas phase, electronic energies; products apart; closed-shell steps only; ±0.019 eV)

(barrier, reaction energy; eV)
C[C@@]1(O)O[Si@H]1O | CC(=O)[Si](=O)O.[H][H] | 0.89 | +0.59
FC(Cl)(Br)[SiH2]CS | F[C@@](Cl)(Br)[Si@H]1CS1.[H][H] | 2.47 | +0.78
C/C(N)=C(\O)C(C)(C)F | C=C(N)C(=O)C(C)(C)F.[H][H] | 2.66 | +0.91
CN(C=O)C[SiH3] | CN1C[SiH2]C1=O.[H][H] | 3.49 | +1.26
CN(C=O)C[SiH3] | O=CN1C[SiH2]C1.[H][H] | 3.88 | +1.44
C1C[SiH2]C[SiH2]C1 | C1=[SiH]C[SiH2]CC1.[H][H] | 4.04 | +2.39